Computed reactions and their energies (gas phase, electronic energies; reactants and products apart)

reaction, reaction energy (kcal/mol)
C=CCCC(C)(CC)C(S)S>>C=CCCC(C)(C=S)CC.S  +15.4 ± 0.8
C=CCCC(C)(CC)C(S)S>>C=CCCC(=C)CC.SCS  +21.4 ± 0.8
C=CCCC(C)(CC)C(S)S>>C.C=CCCC(CC)=C(S)S  +12.4 ± 0.8
C#N.N#CCCCl>>N=CN=C=CCCl  +18.8 ± 0.5
C#N.N#CCCCl>>[C-]#[N+]C(=N)CCCl  +9.6 ± 0.5
C#N.N#CCCCl>>C=NN=C=CCCl  +42.7 ± 0.5
C#N.N#CCCCl>>N=C/N=C1/CC1Cl  +32.4 ± 0.5
CS(=O)(=O)CC#N.O=[O+][O-]>>CS(=O)(=O)CC1=NOOO1  -19.4 ± 0.7
CS(=O)(=O)CC#N.O=[O+][O-]>>CS(=O)(=O)C(C#N)OOO  -36.0 ± 0.7
CS(=O)(=O)CC#N.O=[O+][O-]>>N#CCS(=O)(=O)COOO  -37.9 ± 0.7
C#CC(=C)C1CO1>>C#CC(=C)CC=O  -21.2 ± 0.3
C#CC(=C)C1CO1>>C#CC(=C)[CH-][O+]=C  +39.4 ± 0.3
C#CC(=C)C1CO1>>C=C=C=CCC=O  -12.9 ± 0.3
C#CC(=C)C1CO1>>C=C1C2=COCC12  +15.7 ± 0.3
C#CC(=C)C1CO1>>C#CC(=C)C(C)=O  -28.9 ± 0.3
C#CC(=C)C1CO1>>C#C/C(C)=C/C=O  -25.1 ± 0.3